Easiest reactions found, calculated (gas phase, no zero-point energy; products apart; from a machine-learned potential, ±2 kJ/mol)

{
  "reactant": "COC(=O)CS(C)=O",
  "reactions_kj_mol": [
    {
      "product": "CO/C([O-])=C/[S+](C)O",
      "barrier": 183,
      "reaction_energy": 64,
      "type": "[1,3] hydrogen shift"
    },
    {
      "product": "[CH2-][S+](O)CC(=O)OC",
      "barrier": 215,
      "reaction_energy": 121,
      "type": "[1,3] hydrogen shift"
    },
    {
      "product": "C=C(O)OC.C=S=O",
      "barrier": 220,
      "reaction_energy": 163
    },
    {
      "product": "[CH2-][S+](C)OC(=O)OC",
      "barrier": 223,
      "reaction_energy": 85,
      "type": "[1,3] shift of a group"
    },
    {
      "product": "[CH2-][S+]1CC(O)(OC)O1",
      "barrier": 265,
      "reaction_energy": 166
    },
    {
      "product": "CO/C(O)=C/S(C)=O",
      "barrier": 283,
      "reaction_energy": 65,
      "type": "[1,3] hydrogen shift"
    }
  ]
}